Calculated reactions (gas phase, no zero-point energy; relative to separate molecules; closed-shell steps only; from a machine-learned potential, ±0.8 kcal/mol)

Reactions of CO[C@]1(CN)CC[C@@]12C[C@H]2C
→ CC/C=C1\CCC1(CN)OC: barrier 69 kcal/mol

* * *

Reactions of N=CCC(O)F.NCC1=CNO1
→ NC[C@]1(N/C=C/[C@@H](O)F)CNO1: barrier 41 kcal/mol  (addition)